Easiest reactions found, calculated (electronic energies, gas phase; relative to separate molecules; closed-shell steps only)

reaction, barrier, reaction energy (kcal/mol)
CC(=C=N)C#N.C[C@H]1[C@H](C)N1C>>CC(=C=N)C(=N)[C@]1(C)[C@H](C)N1C,86.7 ± 2.2,-14.9 ± 0.8